Addition, calculated barrier (gas phase, electronic energies; relative to separate molecules; closed-shell steps only; machine-learned potential, ±0.8 kcal/mol)

(barrier; kcal/mol)
- C=N/C(C)=C/O.CC(CO)CCl → C/C(CO)=N/CCC(CO)CCl: 61.4
- C=C(O)O.CC1C(=S)N1C → C[C@@H]1[C@H](SCC(=O)O)N1C: 25.2
- CC(C)(C)NN.F/C=C/CNS → CC(C)(C)NNC(F)CCNS: 49.3
- NC1(Cl)CSC1.O=CNCF → OC(NCF)NC1(Cl)CSC1: 44.0
- N=C/C(N)=C\Cl.OC1NCSN1 → N=C[C@@](N)(CCl)N1SCN[C@H]1O: 42.0
- C=CC#CPC.O=C=C1OC1=S → C=C=C=C(PC)SC1OC1=C=O: 37.4
- N#C[C@@]12N[C@@H]1O2.ON/C=C\S → N=C([C@@H](S)/C=N/O)[C@@]12N[C@@H]1O2: 25.3
- C/N=N/C1=CC1.COC(Cl)C=O → COC(Cl)C(=O)N(C)N=C1CC1: 30.7
- C=C1NCS1.CCC(N)(S)S → CC[C@@](N)(S)SC[C@@H]1NCS1: 68.0
- C=C(N)CP.C=C(OC)ON → C=C(N)CPC(C)(OC)ON: 36.9